[1,3] shift of a group, calculated reaction energy (gas phase, no zero-point energy; closed-shell steps only; machine-learned potential)

reaction energy in kcal/mol
NSN=C=C=NN1OS1>>N#C/C(=N/SN)N1OS1  -56.4 ± 0.6
C/C(O)=C1/CP1>>C=C1PC1(C)O  +9.5 ± 0.4
C=C(F)NO>>N=C(F)CO  -45.5 ± 0.3
CC(C)(S)C#CN>>CC(C)=C=C(N)S  -6.0 ± 0.5
C/C=C\CC=O>>C=CC(C)C=O  -0.1 ± 0.2
C#CC(=O)C(=C=O)/C=N/C>>C/N=C/C(=C=O)C=C=C=O  +0.1 ± 0.7
CC1(C)CC=COC1(C)Cl>>CC1(C)C[C@H](C=O)[C@@]1(C)Cl  +9.7 ± 0.7
[SiH3]C1CSCS1>>[SiH3]C1C[S+]1C[S-]  +54.8 ± 0.4
CCC1=NOCO1>>CCC1(N=O)CO1  +38.2 ± 0.5